Isomers, calculated energies in kcal/mol (electronic energies, gas phase; best shapes found; from a machine-learned potential, ±0.6 kcal/mol)

isomer,energy
C=C1CC#CC(F)C(=O)C1,0.0
C=C(C)CC#CC(F)=C=O,12.6
C=C1C2=C(F)C(=O)CC12C,13.4
CC12CC(=O)C(F)=C=C1C2,21.5

isomer,energy
C/C=C(C)\C(=C/C)OCC,0.0
C=C(CC)/C(=C\C)OCC,2.7
C=C/C(OCC)=C(\C)CC,2.9
C/C=C(\OCC)C1(C)CC1,9.7